Calculated reaction path (electronic energies, gas phase; ±3 kJ/mol)

C/N=C(\Cl)[BH2-][C@@H](C#[NH+])[C@H]1CO1 → C/[NH+]=C(\Cl)[BH2-]C(=C=N)C1CO1 ([1,4] hydrogen shift)

Reactant (Å):
B 0.39 -1.38 0.15
C 0.33 -0.42 1.42
Cl 0.13 -1.37 2.94
N 0.42 0.83 1.46
C 0.39 1.57 2.71
H -0.56 -2.10 0.02
H 1.44 -2.00 0.14
H 1.09 1.14 3.43
H 0.65 2.60 2.52
H -0.61 1.53 3.15
N 1.69 -1.77 -2.78
C 1.07 -1.06 -2.05
C 0.34 -0.26 -1.22
C -1.08 -0.01 -1.63
C -1.78 1.16 -1.12
O -1.31 1.11 -2.48
H 2.08 -2.68 -2.67
H 0.89 0.62 -0.88
H -1.65 -0.89 -1.88
H -2.85 1.13 -1.00
H -1.24 1.84 -0.47

Transition state (Å), 51 kJ/mol above it:
B -0.02 -1.61 0.35
C 0.34 -0.60 1.55
Cl 0.39 -1.13 3.20
N 0.61 0.61 1.24
C 0.98 1.68 2.13
H -1.14 -2.04 0.45
H 0.81 -2.49 0.29
H 1.49 1.30 3.01
H 1.63 2.37 1.60
H 0.09 2.22 2.46
N 2.16 -0.79 -2.32
C 1.11 -0.74 -1.74
C 0.03 -0.54 -0.97
C -1.26 -0.21 -1.66
C -2.17 0.76 -1.08
O -1.39 1.09 -2.23
H 2.57 -1.60 -2.74
H 0.42 0.39 -0.10
H -1.68 -1.00 -2.27
H -3.24 0.67 -1.26
H -1.89 1.27 -0.17

Product (Å), at -60 kJ/mol:
B -0.01 -1.42 0.64
C 0.38 -0.13 1.51
Cl 0.78 -0.33 3.17
N 0.38 1.09 1.08
C 0.68 2.30 1.84
H -1.15 -1.66 0.98
H 0.72 -2.31 0.99
H 1.67 2.23 2.27
H 0.62 3.14 1.17
H -0.04 2.42 2.65
N 2.06 -2.23 -2.18
C 1.09 -1.74 -1.61
C 0.13 -1.13 -0.95
C -0.76 -0.27 -1.77
C -2.01 0.26 -1.24
O -0.87 1.14 -1.35
H 1.91 -3.17 -2.56
H 0.05 1.20 0.11
H -0.67 -0.35 -2.84
H -2.82 0.51 -1.92
H -2.30 0.01 -0.23

Changing bonds at start, saddle and product (Å; atoms numbered as listed): C13–H18 1.09, 1.33, 2.57; N4–H18 2.39, 1.37, 1.03